Lowest calculated barriers found (gas phase, electronic energies; machine-learned potential)

reaction, barrier, reaction energy (kcal/mol)
COC1=C=NC=CC(Cl)C1>>C=C(C#[N+][CH-]/C=C/Cl)OC  38.2 ± 0.8  11.3 ± 0.7
COC1=C=NC=CC(Cl)C1>>C=C(OC)C1=NC1/C=C/Cl  48.8 ± 0.7  3.9 ± 0.7
COC1=C=NC=CC(Cl)C1>>COC1C#[N+][CH-]C=C(Cl)C1  55.9 ± 0.7  8.4 ± 0.7
COC1=C=NC=CC(Cl)C1>>COC1=CN=CC=C(Cl)C1  65.6 ± 0.9  -34.5 ± 0.7
COC1=C=NC=CC(Cl)C1>>ClC1CC=NC2=C(C1)OC2  71.8 ± 2.1  -26.9 ± 0.7